Easiest reactions found, calculated (electronic energies, gas phase; relative to separate molecules; closed-shell steps only; machine-learned potential)

Reactions of C#CCC#C.N

| product | reaction energy (eV) | barrier (eV) | kind |
|---|---|---|---|
| C=C1C/C1=C/N | -1.00 ± 0.02 | 2.56 ± 0.02 |  |
| C#CC/C=C\N | -1.48 ± 0.02 | 3.56 ± 0.09 | addition |